Easiest reactions found, calculated (gas phase, no zero-point energy; reactants and products apart; closed-shell steps only; machine-learned potential)

reaction, barrier, reaction energy (eV)
C=NCN(N)/C=C(\C)OCO >> C=NCN(N)CC(C)=O.C=O  1.50 ± 0.03  +0.13 ± 0.03
C=NCN(N)/C=C(\C)OCO >> C=NCC(C)(/C=N/N)OCO  1.68 ± 0.03  -0.55 ± 0.03
C=CC/C=C/Cl.O=C=C1SC1F >> FC1S/C1=C\OC/C=C\C=C\Cl  1.57 ± 0.04  -0.70 ± 0.04
C=CC/C=C/Cl.O=C=C1SC1F >> O=C(CCC/C=C/Cl)C1=C(F)S1  1.61 ± 0.04  -0.38 ± 0.04
C=CC/C=C/Cl.O=C=C1SC1F >> O=C1[C@H](C/C=C/Cl)C[C@]12S[C@@H]2F  1.70 ± 0.09  -1.82 ± 0.04
C=CCN(C)/C(C)=C(/O)N=O >> C=CCC(O)(N=O)/C(C)=N/C  1.84 ± 0.03  +0.08 ± 0.03
C/C(Br)=C/CO.C[C@H]1C(=S)[C@@H]1F >> CC1=C(S[C@H](CO)[C@H](C)Br)[C@@H]1F  1.20 ± 0.04  -1.13 ± 0.04
C[BH2-]N(C#[NH+])CC(C)=O >> C[BH2-][n+]1cc(C)oc1N  3.04 ± 0.03  -1.37 ± 0.03
C/C=C(\F)N=O.C[C@H]1N[C@]12CO2 >> C[C@H]1N([C@H](C)/C(F)=N\O)[C@]12CO2  0.67 ± 0.04  -1.48 ± 0.04
C/C=C(\F)N=O.C[C@H]1N[C@]12CO2 >> C[C@@H](C[C@H]1N[C@]12CO2)/C(F)=N\O  1.68 ± 0.04  -1.67 ± 0.04
C/C=C(\F)N=O.C[C@H]1N[C@]12CO2 >> C[C@H](C[C@H]1N[C@]12CO2)/C(F)=N\O  1.69 ± 0.04  -1.65 ± 0.04
O=CC1C(CCl)[S+]2[BH2-]C12Cl >> O=C[C@H]1C([BH2-]Cl)=[S+][C@@H]1CCl  0.43 ± 0.03  +0.18 ± 0.03
O=CC1C(CCl)[S+]2[BH2-]C12Cl >> O=C[C@@H]1[C@@H](CCl)SB[C@H]1Cl  0.73 ± 0.03  -1.69 ± 0.03
O=CC1C(CCl)[S+]2[BH2-]C12Cl >> O=C/C=C(/Cl)[BH2-]/[S+]=C/CCl  1.95 ± 0.03  +0.57 ± 0.03
O=CC1C(CCl)[S+]2[BH2-]C12Cl >> O=CC1C(Cl)C[S+]2[BH2-]C12Cl  2.18 ± 0.03  -0.51 ± 0.03
O=CC1C(CCl)[S+]2[BH2-]C12Cl >> O/C=C/C1(Cl)[BH2-][S+]1/C=C\Cl  2.66 ± 0.03  +0.69 ± 0.03
O=CC1C(CCl)[S+]2[BH2-]C12Cl >> O/C=C/C1(Cl)[BH2-][S+]1/C=C/Cl  2.86 ± 0.03  +0.71 ± 0.03
O=CC1C(CCl)[S+]2[BH2-]C12Cl >> O/C=C1/C(CCl)[S+]2[BH2-]C12Cl  3.02 ± 0.03  +0.26 ± 0.03
NCC1NC1=O >> N=C1OC1CN  1.49 ± 0.02  +0.24 ± 0.02
NCC1NC1=O >> N=C(O)/C=C/N  1.97 ± 0.02  -1.32 ± 0.02
NCC1NC1=O >> C=CNC(N)=O  2.01 ± 0.02  -1.85 ± 0.02
NCC1NC1=O >> NCCN=C=O  2.10 ± 0.02  -1.47 ± 0.02
NCC1NC1=O >> NCC1N=C1O  3.11 ± 0.02  +0.39 ± 0.02